Loss of hydrogen: 10 computed examples (gas phase, no zero-point energy; products apart; closed-shell steps only; machine-learned potential)

barrier, reaction energy in kcal/mol
C=NP>>C#[N+][PH-].[H][H]  58.3 ± 0.2  50.0 ± 0.2
CN(O)C(O)(Cl)C[SiH3]>>CN1O[SiH2]CC1(O)Cl.[H][H]  44.2 ± 0.6  -3.9 ± 0.6
C[SiH2]OC(C)(CF)CS>>C[Si@H]1O[C@@](C)(CF)CS1.[H][H]  44.9 ± 0.6  -8.6 ± 0.6
C[BH2-]O/C(C)=[O+]\CCl>>C[BH-]1OC(C)=[O+]C1Cl.[H][H]  68.0 ± 0.6  -4.5 ± 0.6
CCCC(O)S[SiH2]NO>>CCC[C@H]1O[Si@H](NO)S1.[H][H]  45.9 ± 0.6  -4.5 ± 0.6
CCCC(O)S[SiH2]NO>>CCC[C@H](O)S[Si@@H]1NO1.[H][H]  60.1 ± 0.8  15.1 ± 0.7
CNCC(S)OC>>CNCC(=S)OC.[H][H]  79.9 ± 0.5  18.4 ± 0.5
CCC1CCCN=N1>>CCC1=NN=CCC1.[H][H]  57.1 ± 0.6  21.9 ± 0.6
CCC(O)O[Si](C)(C)C>>CCC(=O)O[Si](C)(C)C.[H][H]  81.5 ± 0.7  7.5 ± 0.6
COC1=C(O)C1>>COC1=CC1=O.[H][H]  66.3 ± 0.3  6.5 ± 0.3